Loss of hydrogen fluoride: 4 computed examples (gas phase, electronic energies; reactants and products apart; closed-shell steps only; ±3 kJ/mol)

(barrier, reaction energy; kJ/mol)
CC(O)(F)[SiH3].N/C=C/Cl → CC(=O)[SiH3].F.N=CCCl: 86, 28
N=C1COCC1F → F.N=C1C=COC1: 267, -2
O=C1[C@H](F)CN[C@]1(F)CO → F.O=C1C(CO)=NCC1F: 121, 35
N=C(F)C1=C=NCC1=O → F.N#CC1=C=NCC1=O: 215, 17